Isomers by computed energy, kJ/mol (gas phase, electronic energies; best shapes found; ±3 kJ/mol)

CN1NCPC1(C)C#N < CC1=C=NN(C)NCP1 < CC1=PC[NH2+]N(C)N=[C-]1
0, 208, 355